Computed reactions and barriers (gas phase, no zero-point energy; from a machine-learned potential)

reactant: CC/[N:1]=C/[C:2]1(C)CC[CH2:3][O:4]1
product: CC[NH:1]/C=[C:2](/C)CC[CH:3]=[O:4]
bonds: broken C2–O4, C3–H5; formed N1–H5
reaction energy: 12 ± 3 kJ/mol
barrier: 226 ± 3 kJ/mol

reactant: C[CH2:1]/N=C/[C:2]1(C)CCC[O:3]1
product: C/[CH:1]=N/C=[C:2](/C)CCC[OH:3]
bonds: broken C1–H4, C2–O3; formed O3–H4
reaction energy: 25 ± 3 kJ/mol
barrier: 363 ± 9 kJ/mol

reactant: CC/N=C/[C:1]1([CH3:2])OCC[CH2:3]1
product: CC/N=C/[C:1](OCC[CH3:3])=[CH2:2]
bonds: broken C1–C3, C2–H4; formed C3–H4
reaction energy: 63 ± 3 kJ/mol
barrier: 473 ± 3 kJ/mol